Calculated reaction path (gas phase, electronic energies; from a machine-learned potential, ±0.7 kcal/mol)

COCCC(=N)OCS(C)=O → C=O.COCCC#N.CSO

24
reactant, positions in Å
C -0.69 1.22 -1.36
O -0.57 0.86 -0.01
C 0.48 0.03 0.34
N 1.59 -0.09 -0.24
C 0.11 -0.76 1.56
S 0.29 2.65 -1.95
C 0.23 3.59 -0.43
O 1.69 2.20 -2.13
C -1.08 -1.67 1.27
O -0.95 -2.39 0.07
C 0.12 -3.32 0.09
H -1.73 1.50 -1.52
H -0.41 0.40 -2.02
H 1.72 0.54 -1.03
H -0.17 -0.07 2.37
H 0.98 -1.31 1.88
H 0.70 3.01 0.36
H 0.78 4.51 -0.62
H -0.81 3.81 -0.18
H -1.21 -2.37 2.11
H -1.99 -1.08 1.17
H 1.09 -2.81 0.10
H 0.04 -3.97 0.96
H 0.04 -3.92 -0.81

24
transition state, 30 kcal/mol above the reactant
C -1.12 1.28 -1.07
O -0.89 1.02 0.21
C 0.68 -0.04 0.36
N 1.56 0.21 -0.39
C 0.21 -0.88 1.47
S -0.06 2.72 -1.79
C 0.11 3.66 -0.29
O 1.35 2.08 -2.02
C -0.89 -1.85 1.04
O -0.58 -2.57 -0.13
C 0.52 -3.44 0.04
H -2.14 1.64 -1.28
H -0.83 0.51 -1.79
H 1.51 1.23 -1.31
H -0.19 -0.24 2.26
H 1.07 -1.42 1.86
H 0.26 2.96 0.53
H 0.95 4.34 -0.42
H -0.81 4.21 -0.15
H -1.10 -2.53 1.87
H -1.79 -1.28 0.81
H 1.46 -2.90 0.13
H 0.38 -4.08 0.92
H 0.56 -4.07 -0.85

24
product, +8 kcal/mol relative to the reactant
C -1.92 1.14 -0.74
O -1.74 1.08 0.46
C 0.95 -0.28 0.30
N 1.33 0.29 -0.63
C 0.47 -1.02 1.46
S 0.03 3.16 -2.17
C 0.14 3.92 -0.55
O 1.56 2.56 -2.34
C -0.65 -1.99 1.10
O -0.34 -2.83 0.01
C 0.66 -3.78 0.31
H -2.59 1.88 -1.18
H -1.42 0.45 -1.44
H 1.58 1.71 -1.87
H 0.09 -0.30 2.19
H 1.32 -1.54 1.90
H 0.25 3.17 0.23
H 0.96 4.63 -0.53
H -0.80 4.45 -0.41
H -0.89 -2.59 1.98
H -1.53 -1.42 0.80
H 1.63 -3.31 0.47
H 0.39 -4.37 1.19
H 0.74 -4.43 -0.56

Bond lengths, start to saddle to product (Å; atoms in order): C1–S6 1.83, 1.93, 3.15; O2–C3 1.39, 1.89, 3.02; N4–H14 1.02, 1.37, 1.90; O8–H14 1.99, 1.12, 0.97


CC(C)=C1CCCSC1S → CC(C)=C(C=S)CCCS

24
reactant, positions in Å
C -2.24 0.97 -0.97
C -1.51 0.14 0.05
C -2.39 -0.24 1.21
C -0.22 -0.21 -0.05
C 0.66 0.09 -1.24
C 1.89 0.93 -0.90
C 2.78 0.23 0.11
S 1.93 -0.05 1.68
C 0.48 -0.95 1.06
S 0.85 -2.65 0.49
H -2.98 0.36 -1.49
H -1.60 1.44 -1.71
H -2.80 1.76 -0.46
H -2.06 -1.13 1.74
H -3.40 -0.43 0.85
H -2.46 0.58 1.93
H 1.00 -0.86 -1.67
H 0.08 0.59 -2.02
H 2.46 1.12 -1.81
H 1.57 1.90 -0.50
H 3.65 0.84 0.36
H 3.13 -0.73 -0.28
H -0.15 -1.02 1.94
H 1.59 -3.00 1.54

24
transition state, 40 kcal/mol above the reactant
C -2.24 1.07 -0.96
C -1.55 0.20 0.06
C -2.46 -0.16 1.20
C -0.28 -0.22 -0.06
C 0.61 0.04 -1.25
C 1.90 0.77 -0.88
C 2.78 -0.05 0.05
S 1.94 -0.29 1.63
C 0.35 -1.08 1.01
S 0.91 -2.73 0.57
H -2.98 0.49 -1.51
H -1.57 1.53 -1.68
H -2.78 1.86 -0.45
H -2.15 -1.06 1.74
H -3.46 -0.34 0.82
H -2.53 0.66 1.92
H 0.87 -0.93 -1.68
H 0.08 0.60 -2.01
H 2.48 0.97 -1.79
H 1.67 1.74 -0.43
H 3.72 0.43 0.27
H 2.94 -1.06 -0.35
H -0.24 -1.07 1.92
H 2.24 -1.69 1.72

24
product, +14 kcal/mol relative to the reactant
C -1.50 1.59 -0.36
C -1.40 0.19 0.17
C -2.27 -0.03 1.38
C -0.53 -0.72 -0.35
C 0.38 -0.39 -1.50
C 1.59 0.47 -1.11
C 2.45 -0.08 0.02
S 1.69 0.23 1.66
C -0.44 -2.05 0.23
S 0.55 -3.26 -0.24
H -2.55 1.84 -0.52
H -0.96 1.74 -1.28
H -1.12 2.29 0.39
H -2.40 -1.07 1.66
H -3.25 0.40 1.20
H -1.84 0.50 2.23
H 0.75 -1.32 -1.92
H -0.17 0.12 -2.29
H 2.23 0.57 -1.99
H 1.27 1.48 -0.85
H 3.41 0.42 0.02
H 2.60 -1.15 -0.10
H -1.10 -2.25 1.06
H 2.83 0.18 2.36

Changing bonds at start, saddle and product (Å; atoms numbered as listed): S8–C9 1.81, 1.89, 3.43; S10–H24 1.34, 2.05, 4.88; S8–H24 2.97, 1.43, 1.34